Easiest reactions found, calculated (electronic energies, gas phase; products apart, ions in contact; closed-shell steps only)

reaction, reaction energy, barrier (eV)
CCOC(=S)NCCBr>>CCO/C(S)=N\CCBr,0.81 ± 0.03,1.85 ± 0.03
CCOC(=S)NCCBr>>C=C.O=C(S)NCCBr,0.73 ± 0.03,2.04 ± 0.03
CCOC(=S)NCCBr>>CCO.S=C=NCCBr,1.00 ± 0.03,2.36 ± 0.03
CCOC(=S)NCCBr>>C=CBr.CCOC(=N)S,1.56 ± 0.03,2.77 ± 0.03
CCOC(=S)NCCBr>>C=C.OC(=S)NCCBr,0.86 ± 0.03,2.95 ± 0.03
CCOC(=S)NCCBr>>CCO[C@]1(S)NC[C@H]1Br,1.37 ± 0.03,4.03 ± 0.03
CCOC(=S)NCCBr>>CBr.CCOC1=NCS1,1.57 ± 0.03,4.54 ± 0.03
COCC(C=[N+](C)C)C1CC1>>C=C/C=C/COC.C=[N+](C)C,1.10 ± 0.03,3.44 ± 0.03
COCC(C=[N+](C)C)C1CC1>>C.C[N+](C)=CC(C=O)C1CC1,0.20 ± 0.03,4.15 ± 0.10
COCC(C=[N+](C)C)C1CC1>>C.C[N+]#CC(COC)C1CC1,1.07 ± 0.03,4.73 ± 0.09